Easiest reactions found, calculated (electronic energies, gas phase; reactants and products apart; closed-shell steps only)

{"reactant": "C=C/C=C1/CSC(=C)N1", "reactions_kcal_mol": [{"product": "C=C1N=C(/C=C\\C)CS1", "reaction_energy": -7, "barrier": 26, "error": 1, "type": "[1,5] hydrogen shift"}, {"product": "C1=C[C@@]23CS[C@]2(CC1)N3", "reaction_energy": 14, "barrier": 57, "error": 1}, {"product": "C=CC1CC(=S)NC1=C", "reaction_energy": -13, "barrier": 67, "error": 2, "type": "[3,3] sigmatropic shift"}, {"product": "C=C1CC=CC(=N)CS1", "reaction_energy": -1, "barrier": 71, "error": 1, "type": "[1,5] shift of a group"}]}

{"reactant": "C#COC1C(C)=C1ONC", "reactions_kcal_mol": [{"product": "C#CO[C@@H]1C(=O)[C@H]1C.C=N", "reaction_energy": -25, "barrier": 32, "error": 1}, {"product": "C#CO[C@@H]1C(=O)[C@@H]1C.C=N", "reaction_energy": -25, "barrier": 33, "error": 1}]}

{"reactant": "CC(C#N)N=S.NC(=S)SCCl", "reactions_kcal_mol": [{"product": "C[C@@H]([C]N[C@H](Cl)SC(N)=S)N=S", "reaction_energy": 37, "barrier": 85, "error": 2, "type": "addition"}]}

{"reactant": "O=N[C@@]1(C(=O)F)C2=NSC[C@H]21", "reactions_kcal_mol": [{"product": "O=N/C(C1=CC[S+]=N1)=C(/[O-])F", "reaction_energy": -36, "barrier": 5, "error": 2, "type": "ring opening"}]}